Computed reactant, transition state and product (gas phase, no zero-point energy; ±0.6 kcal/mol)

COCCC(O)(O)S(C)=O → COCCC(=O)O.CSO

22
reactant, positions in Å
C -0.44 -1.02 0.94
O -0.96 -2.29 0.89
O -0.14 -0.61 2.25
C -1.42 -0.04 0.35
S 1.25 -1.15 0.11
C 0.72 -1.50 -1.56
O 1.66 -2.48 0.70
C -0.91 1.38 0.31
O 0.12 1.45 -0.66
C 0.79 2.69 -0.63
H -0.19 -2.89 0.97
H 0.43 -1.28 2.64
H -1.69 -0.36 -0.65
H -2.31 -0.09 0.97
H -0.07 -2.26 -1.53
H 0.39 -0.58 -2.02
H 1.60 -1.90 -2.07
H -0.52 1.67 1.29
H -1.72 2.07 0.05
H 1.52 2.68 -1.43
H 0.09 3.52 -0.79
H 1.30 2.84 0.33

22
transition state, 11.3 kcal/mol above the reactant
C -0.83 -0.98 0.77
O -1.42 -2.08 0.17
O -0.48 -1.15 2.01
C -1.58 0.28 0.39
S 1.17 -0.83 -0.02
C 1.12 -2.14 -1.22
O 1.72 -1.48 1.29
C -0.76 1.55 0.45
O -0.18 1.74 -0.83
C 0.76 2.79 -0.81
H -1.28 -2.81 0.78
H 0.69 -1.43 1.91
H -1.99 0.16 -0.61
H -2.42 0.33 1.08
H 0.56 -2.99 -0.83
H 0.62 -1.74 -2.10
H 2.14 -2.42 -1.47
H 0.01 1.47 1.22
H -1.40 2.40 0.69
H 1.16 2.89 -1.82
H 0.30 3.73 -0.51
H 1.58 2.56 -0.12

22
product, -11.0 kcal/mol relative to the reactant
C -0.86 -0.87 1.34
O -0.79 -1.93 0.55
O -0.03 -0.61 2.18
C -2.03 0.03 1.06
S 2.89 -1.12 0.09
C 1.92 -1.22 -1.41
O 2.00 -2.09 1.11
C -1.47 1.32 0.49
O -0.85 1.01 -0.74
C -0.11 2.10 -1.24
H 0.06 -2.37 0.70
H 1.54 -1.49 1.73
H -2.72 -0.43 0.36
H -2.53 0.24 2.00
H 0.90 -0.85 -1.27
H 2.43 -0.56 -2.12
H 1.92 -2.23 -1.81
H -0.74 1.74 1.19
H -2.27 2.06 0.34
H 0.27 1.81 -2.21
H -0.75 2.98 -1.35
H 0.72 2.34 -0.57

Bond lengths, start to saddle to product (Å; atoms in order): C1-S5 1.88, 2.16, 3.96; O3-H12 0.96, 1.21, 1.86; O7-H12 2.59, 1.21, 0.97


C/C(CS)=C(/N)C#N → C=C(C)C(=N)C#N.S (loss of hydrogen sulfide)

16
reactant, positions in Å
C 1.34 -1.04 -0.82
C 0.37 -0.13 -0.12
C 0.35 1.31 -0.54
S -1.07 1.56 -1.67
C -0.49 -0.54 0.82
N -1.41 0.31 1.45
C -0.48 -1.90 1.29
N -0.49 -2.98 1.69
H 2.36 -0.70 -0.66
H 1.15 -1.03 -1.89
H 1.25 -2.07 -0.47
H 0.22 1.95 0.33
H 1.27 1.57 -1.05
H -0.93 2.89 -1.80
H -2.11 -0.18 1.99
H -1.85 0.96 0.81

16
transition state, 39.9 kcal/mol above the reactant
C 1.49 -1.16 -0.72
C 0.64 -0.13 -0.03
C 0.75 1.21 -0.27
S -1.72 1.87 -1.47
C -0.47 -0.54 0.76
N -1.47 0.30 0.96
C -0.57 -1.89 1.24
N -0.65 -2.97 1.65
H 2.42 -0.72 -1.07
H 0.97 -1.59 -1.58
H 1.73 -1.98 -0.04
H 0.26 1.92 0.37
H 1.46 1.59 -0.98
H -1.42 3.08 -0.98
H -2.27 -0.08 1.45
H -1.66 1.07 0.06

16
product, +19.3 kcal/mol relative to the reactant
C 1.53 -1.27 -0.63
C 0.73 -0.19 0.04
C 1.05 1.10 0.01
S -2.27 2.26 -1.85
C -0.48 -0.60 0.79
N -1.46 0.19 1.00
C -0.51 -1.97 1.29
N -0.55 -3.06 1.69
H 2.38 -0.84 -1.15
H 0.92 -1.81 -1.36
H 1.89 -2.00 0.09
H 0.45 1.84 0.53
H 1.92 1.45 -0.54
H -1.95 3.47 -1.39
H -2.19 -0.26 1.55
H -1.97 1.66 -0.69

Bond lengths, start to saddle to product (Å; atoms in order): C3-S4 1.83, 2.83, 3.97; N6-H16 1.01, 1.21, 2.29; S4-H16 2.67, 1.72, 1.34